[R]CBr with N,N-dimethylvinylamine (addition): computed barriers against R (gas phase, no zero-point energy; relative to separate molecules; closed-shell steps only; lowest routes found)

R = hydroxy: C=CN(C)C.OCBr → CN(C)CCC(O)Br

barrier, eV
C=CN(C)C.OB(O)CBr → CN(C)CCC(Br)B(O)O: 3.60 ± 0.03
C=CN(C)C.OCBr → CN(C)CCC(O)Br: 3.74 ± 0.03
C=CN(C)C.FCCBr → CN(C)CCC(Br)CF: 3.69 ± 0.03
C=CN(C)C.ClCBr → CN(C)CCC(Cl)Br: 3.50 ± 0.03
C=CN(C)C.CBr → CN(C)CCCBr: 3.32 ± 0.09